Easiest reactions found, calculated (electronic energies, gas phase; relative to the pair in contact; products in contact; from a machine-learned potential, ±3 kJ/mol)

**CCC=S(=O)([O-])Cl.CO**
  CCCOC.O=S([O-])Cl   activation energy 129 kJ/mol, reaction energy -123 kJ/mol